Substitution at carbon: 10 computed examples (electronic energies, gas phase; relative to the pair in contact; products in contact; closed-shell steps only)

barrier, reaction energy in kcal/mol
C=C[O-].CC#CCN=C=N | C=COCC#CC.N#C[NH-] | 63.2 ± 0.7 | -0.8 ± 0.7
N=C=NCC1CC1.O=P([O-])(O)O | N#C[NH-].O=P(O)(O)OCC1CC1 | 68.7 ± 0.9 | +3.9 ± 0.8
N=C=NCC1CO1.[CH2-]C#N | N#CCCC1CO1.N#C[NH-] | 25.1 ± 0.7 | -39.8 ± 0.7
N#CCN=C=N.[Br-] | N#CCBr.N#C[NH-] | 34.1 ± 0.5 | +22.6 ± 0.6
N=C=NCC(F)(F)F.[Cl-] | F[C-](F)F.N=C=NCCl | 76.6 ± 0.6 | +68.2 ± 0.6
C=C(C)CN=C=N.[Br-] | C=C(C)CBr.N#C[NH-] | 37.2 ± 0.6 | +26.4 ± 0.7
N#Cc1ccc(CN=C=N)cc1.[Cl-] | N#C[NH-].N#Cc1ccc(CCl)cc1 | 30.4 ± 0.9 | +16.1 ± 0.9
CN=C=N.C[S-] | CSC.N#C[NH-] | 62.1 ± 0.5 | -8.2 ± 0.4
CP(C)CN=C=N.[Cl-] | CP(C)CCl.N#C[NH-] | 36.7 ± 0.6 | +19.2 ± 0.6
C[S-].N=C=NCCN | CSCCN.N#C[NH-] | 59.7 ± 0.6 | -9.1 ± 0.6